Calculated reactions, lowest barriers found (electronic energies, gas phase; reactants and products apart; closed-shell steps only; ±0.7 kcal/mol)

product, barrier, reaction energy (kcal/mol)

Reactions of C#[N+][O-].CC(=O)OCOC(C)=O
CC(=O)OCO/C=N\OC(C)=O	41.3	-21.9
C=O.CC(=O)O.[C-]#[N+]OC(C)=O	47.8	32.1

---

Reactions of C=COC.COC(=O)CCl
CO/C(=C/Cl)OC(C)OC	39.6	8.1
CO/C(=C\Cl)OC(C)OC	40.8	8.7
COCCO/C(=C\Cl)OC	55.0	17.8
CO[C@@H]1CC[C@](Cl)(OC)O1	61.6	-19.9
COC(CCl)(CC=O)OC	79.9	-4.3
C=C(OC)C(O)(CCl)OC	80.0	2.0
COC(C)COC(=O)CCl	88.9	-22.9

---

Reactions of C=CCCC(=O)OCC(=C)C
C=CCCC1(O)CC(=C)CO1	59.8	7.8
C=CCOC(=C)OCC(=C)C	62.3	37.7
C=CCCC(=O)CC(C)C=O	74.2	-0.6
C=C(C)COC1=CCC(C)O1	77.3	13.8
C=CC/C=C(\O)OCC(=C)C	77.5	26.2
C.C#CCOC(=O)CCC=C	122.0	37.3
C#CC.C=CCCC(=O)OC	122.5	36.7